Reactions found by calculation (gas phase, electronic energies; machine-learned potential, ±0.6 kcal/mol)

CS[CH2:1]/C(C)=C(/C)C=[S:2] → CS/[CH:1]=C(C)\C(C)=C/[SH:2] ([1,5] hydrogen shift): broken C1–H3; formed S2–H3; barrier 28 kcal/mol   reaction energy 2 kcal/mol

C/C(C=[S:3])=C(\C)[CH2:2][S:1]C → CC(/C(C)=C\[S:3][S:1]C)=[CH2:2] ([1,5] shift of a group): broken S1–C2; formed S1–S3; barrier 42 kcal/mol   reaction energy -2 kcal/mol

C/C(C=[S:3])=C(\C)[CH2:2][S:1]C → CC(/C(C)=C/[S:3][S:1]C)=[CH2:2] ([1,5] shift of a group): broken S1–C2; formed S1–S3; barrier 50 kcal/mol   reaction energy -5 kcal/mol